Computed reactions, easiest found (electronic energies, gas phase; reactants and products apart; closed-shell steps only; machine-learned potential)

{"reactant": "O=C1CC(C(=S)CO)S1", "reactions_kcal_mol": [{"product": "C=CC(=S)CO.O=C=S", "barrier": 47.4, "reaction_energy": -1.0, "error": 0.7, "type": "retro-[2+2] cycloaddition"}, {"product": "OCC1=CCC(=S)OS1", "barrier": 48.9, "reaction_energy": 18.4, "error": 2.1, "type": "[3,3] sigmatropic shift"}, {"product": "C=C=O.OCC(=S)C=S", "barrier": 56.3, "reaction_energy": 39.1, "error": 0.6, "type": "retro-[2+2] cycloaddition"}, {"product": "O=C=CC(S)C(=S)CO", "barrier": 68.1, "reaction_energy": 20.6, "error": 0.7}, {"product": "O=CCC(=S)C(=S)CO", "barrier": 73.2, "reaction_energy": 15.2, "error": 0.6}, {"product": "OCC(=S)C1C=C(O)S1", "barrier": 88.1, "reaction_energy": 23.2, "error": 0.7, "type": "[1,3] hydrogen shift"}]}

{"reactant": "C[C@@]12OC[C@]1(F)S2", "reactions_kcal_mol": [{"product": "CC1(F)OCC1=S", "barrier": 28.9, "reaction_energy": -13.1, "error": 0.5}, {"product": "CC(=O)C1(F)CS1", "barrier": 31.4, "reaction_energy": -27.7, "error": 0.5}, {"product": "C=C1OCC1(F)S", "barrier": 39.1, "reaction_energy": -2.6, "error": 0.5}, {"product": "CC1(C(F)=S)CO1", "barrier": 45.6, "reaction_energy": -7.6, "error": 0.5}, {"product": "CC(=S)C1(F)CO1", "barrier": 46.4, "reaction_energy": -6.3, "error": 0.6}, {"product": "CC1(S)OC=C1F", "barrier": 65.9, "reaction_energy": 6.6, "error": 0.5}]}

{"reactant": "O=C=C(O)CSCO", "reactions_kcal_mol": [{"product": "C=C(O)C(=O)O.C=S", "barrier": 40.7, "reaction_energy": -10.8, "error": 0.6}, {"product": "O[C]CSCO.[C-]#[O+]", "barrier": 41.6, "reaction_energy": 34.5, "error": 0.6, "type": "dissociation"}, {"product": "C=C(O)C=O.OC=S", "barrier": 42.4, "reaction_energy": -7.3, "error": 0.6}, {"product": "O=C1OCSCC1O", "barrier": 45.2, "reaction_energy": -34.5, "error": 0.6}, {"product": "OC1CSCO1.[C-]#[O+]", "barrier": 55.4, "reaction_energy": -22.1, "error": 0.6, "type": "loss of carbon monoxide"}, {"product": "C=O.O=C=C(O)CS", "barrier": 56.9, "reaction_energy": 21.8, "error": 0.6, "type": "loss of formaldehyde"}, {"product": "O=CCSCO.[C-]#[O+]", "barrier": 66.5, "reaction_energy": -15.8, "error": 0.6, "type": "loss of carbon monoxide"}]}

{"reactant": "CCC1(C)CCC(C)=N1", "reactions_kcal_mol": [{"product": "C=CC(C)(CC)/N=C/C", "barrier": 92.1, "reaction_energy": 27.0, "error": 2.1}, {"product": "C=C(CC)/N=C(/C)CC", "barrier": 108.9, "reaction_energy": 20.9, "error": 0.7}]}

{"reactant": "O=C1CCC1(Cl)Cl", "reactions_kcal_mol": [{"product": "O=C(Cl)C1(Cl)CC1", "barrier": 57.4, "reaction_energy": -4.1, "error": 0.5}, {"product": "C=C(Cl)Cl.C=C=O", "barrier": 59.5, "reaction_energy": 24.3, "error": 0.5, "type": "retro-[2+2] cycloaddition"}, {"product": "Cl.O=C1CC=C1Cl", "barrier": 61.5, "reaction_energy": 15.6, "error": 0.5, "type": "loss of hydrogen chloride"}, {"product": "ClC(Cl)=C1CCO1", "barrier": 76.3, "reaction_energy": 19.8, "error": 0.5, "type": "[1,3] shift of a group"}, {"product": "O=CC1CC1(Cl)Cl", "barrier": 81.2, "reaction_energy": 10.2, "error": 0.5}, {"product": "OC1=CCC1(Cl)Cl", "barrier": 81.8, "reaction_energy": 10.9, "error": 0.5}]}

{"reactant": "C#CC=S.C[C@@H]1O[Si@]1(N)O", "reactions_kcal_mol": [{"product": "C[C@@H]1O[Si@@]1(O)[NH2+]C=C=C[S-]", "barrier": 24.9, "reaction_energy": 10.7, "error": 0.7, "type": "addition"}, {"product": "C[C@@H]1O[Si@]1(N)OC=C=CS", "barrier": 37.8, "reaction_energy": -11.3, "error": 0.7, "type": "addition"}, {"product": "C=C=CSO[Si@@]1(N)O[C@H]1C", "barrier": 50.4, "reaction_energy": -4.0, "error": 0.7, "type": "addition"}, {"product": "C#CCSO[Si@@]1(N)O[C@H]1C", "barrier": 53.2, "reaction_energy": -1.9, "error": 0.7, "type": "addition"}]}